Isomers by computed energy, kcal/mol (gas phase, electronic energies; best shapes found)

| isomer | energy |
|---|---|
| C/C=N\OC(N)N | 0.0 |
| C[C@@H]1NO[C@@H](N)N1 | 0.1 ± 0.5 |
| CC(NO)NC=N | 0.5 ± 0.5 |
| CC(/N=C/N)NO | 3.8 ± 0.5 |

| isomer | energy |
|---|---|
| C=CCCCC#[N+][B-](F)(F)F | 0.0 |
| F[B-](F)(F)[N+]#CCC1CCC1 | 3.2 ± 0.8 |
| FB(F)/N=C(\F)CC1CCC1 | 23.8 ± 0.8 |
| F[B-](F)(F)[NH+]=C=CC1CCC1 | 24.4 ± 0.8 |
| C=C=[N+](C1CCC1)[B-](F)(F)F | 25.3 ± 0.8 |
| F[B-](F)(F)/[NH+]=C1\CC12CCC2 | 29.0 ± 0.8 |

| isomer | energy |
|---|---|
| CC(/C=N/CBr)=C\Cl | 0.0 |
| CC(=C/Cl)/C=N/CBr | 0.9 ± 0.6 |
| CC1=CN(CBr)C1Cl | 14.2 ± 0.6 |

| isomer | energy |
|---|---|
| CC1=CC(=N)CCC1C | 0.0 |
| CC1=C[C@@]2(N)CC[C@@H]1C2 | 6.7 ± 0.6 |
| CC1=C=C(N)CCC1C | 42.0 ± 0.6 |

| isomer | energy |
|---|---|
| CCC1(C)OCC(=O)O1 | 0.0 |
| CCC(=O)COC(C)=O | 1.1 ± 0.4 |
| C/C=C(/C)OC(=O)CO | 15.4 ± 0.4 |
| C/C=C(/C)OCC(=O)O | 16.9 ± 0.4 |
| C=C(CC)OC(=O)CO | 18.1 ± 0.4 |

| isomer | energy |
|---|---|
| CSC(C)(O)C#N | 0.0 |
| CS/C(C)=C\N=O | 51.5 ± 0.5 |
| CSC(C)=C=NO | 55.3 ± 0.5 |